Calculated reactions, lowest barriers found (gas phase, electronic energies; relative to separate molecules; ±0.9 kcal/mol)

From O=C=C1SC1Br.OCC1OCO1

| product | reaction energy (kcal/mol) | barrier (kcal/mol) |
|---|---|---|
| O/C(OCC1OCO1)=C1\SC1Br | -18.4 | 28.8 |